[R]CC(=O)OC with hydroxyborane (addition): calculated barriers against R (electronic energies, gas phase; relative to separate molecules; lowest routes found; machine-learned potential, ±0.6 kcal/mol)

R = difluoromethyl: BO.COC(=O)CC(F)F → COC(CC(F)F)OBO

barrier, reaction energy (kcal/mol)
- H  13.9  -36.0
- amino  15.1  -35.7
- difluoromethyl  15.8  -34.1
- vinyl  16.1  -36.3
- acetamido  17.0  -36.3